Hydrogen transfer between molecules, calculated (gas phase, no zero-point energy; relative to separate molecules; products in contact; from a machine-learned potential)

barrier, reaction energy in kcal/mol
C[C@H]1O[C@@]1(F)S.Cc1cc(=N)cns1 | C[C@H]1O[C@@]1(F)[S-].Cc1cc(=[NH2+])cns1 | 1.6 ± 1.0 | -1.5 ± 1.0
N=C1CNN1.NC(S)=C=C=S | NC(=S)C#C[S-].NC1=[NH+]NC1 | -8.1 ± 0.8 | -20.3 ± 0.8
O=C1PC=C1O.OCSC(F)S | O=C1PCC1=[OH+].OCSC(F)[S-] | 38.9 ± 2.2 | +31.6 ± 2.2
CC(C)=NO.O=N[C@H]1[C@H]2CP12 | CC(C)=N[O-].O=[NH+][C@H]1[C@H]2CP12 | 30.5 ± 0.8 | +23.9 ± 0.8
C/C=C/OC#CN1OS1.SN1CCOC1 | C/C=C/[O+]=C=CN1OS1.[S-]N1CCOC1 | 17.8 ± 2.3 | +8.9 ± 2.3
N#CN.[CH2-][S+](C)C | C[S+](C)C.N#C[NH-] | -4.8 ± 0.5 | -14.1 ± 0.5